[R]NC(=O)NOC ([1,3] hydrogen shift): calculated barriers against R (electronic energies, gas phase; closed-shell steps only; lowest routes found; ±2 kJ/mol)

R = tert-butyl: CONC(=O)NC(C)(C)C → CON/C(O)=N\C(C)(C)C

| R | barrier (kJ/mol) | reaction energy (kJ/mol) |
|---|---|---|
| cyano | 173 | 23 |
| tert-butyl | 202 | 77 |
| oxiranyl | 203 | 64 |
| H | 218 | 65 |
| fluoro | 175 | 11 |